[R]CC(=O)OC(C)=O with phosphaethene: computed barriers for 5 substituents R (gas phase, electronic energies; relative to separate molecules; lowest routes found; ±0.7 kcal/mol)

R = methyl: C=P.CCC(=O)OC(C)=O → CCC(=O)OPCC(C)=O

R,barrier / kcal/mol,reaction energy / kcal/mol
propargyl,33.5,-34.6
chloromethyl,25.5,-34.9
methyl,37.1,-34.5
hydroxy,35.3,-36.3
chloro,35.8,-35.4